Calculated reactions (gas phase, electronic energies; reactants and products apart; from a machine-learned potential)

O=C(C[N+:1](=O)[SiH3:2])[SiH2][O-:3] → O=C(C[N:1]=O)[SiH2][O:3][SiH3:2] ([1,5] shift of a group): broken N1–Si2; formed Si2–O3; activation energy 20 ± 2 kJ/mol, energy change -253 ± 2 kJ/mol

O=C(C[N+]([SiH3])=[O:1])[SiH2:3][O-:2] → O=C1CN([SiH3])[O:1][SiH:3]1[OH:2] (rearrangement): broken Si3–H4; formed O1–Si3, O2–H4; activation energy 54 ± 9 kJ/mol, energy change -381 ± 2 kJ/mol

C=[N:3][O:4]C(=O)F.CN(C)[CH:2]=[CH2:1] → C=[N:3][CH2:1][CH:2](N(C)C)[O:4]C(=O)F (two become one): broken N3–O4; formed C1–N3, C2–O4; activation energy 165 ± 9 kJ/mol, energy change -209 ± 3 kJ/mol

CN(C)[CH:2]=[CH2:1].O=[C:5](F)[O:4]N=[CH2:3] → CN(C)[CH:2]([CH2:1][CH2:3]N=[O:4])[C:5](=O)F (two become one): broken O4–C5; formed C1–C3, C2–C5; activation energy 179 ± 9 kJ/mol, energy change -31 ± 3 kJ/mol

CC/C(=C/C(C)=[O:1])N=[C:2]=N → CCc1cc(C)[o:1][c:2](=N)n1 (ring closure (ring of 6)): formed O1–C2; activation energy 20 ± 3 kJ/mol, energy change -52 ± 3 kJ/mol

CC/C(=C/C([CH3:1])=[O:2])[N:3]=[C:4]=N → CCC1=CC(=[CH2:1])[O:2][C:4](=N)[NH:3]1 (rearrangement): broken C1–H5; formed O2–C4, N3–H5; activation energy 278 ± 3 kJ/mol, energy change -36 ± 3 kJ/mol

CC(=O)/C=C(\N=C=[NH:2])[CH2:1]C → C/C([O-])=C\C(N=C=[NH2+:2])=[CH:1]/C ([1,5] hydrogen shift): broken C1–H3; formed N2–H3; activation energy 292 ± 3 kJ/mol, energy change 266 ± 9 kJ/mol

CC(=O)/C=[C:2](/[CH2:1]C)[N:3]=C=N → CC(=O)C=[C:2]=[CH:1]C.N=C=[NH:3] (fragmentation): broken C1–H4, C2–N3; formed N3–H4; activation energy 379 ± 3 kJ/mol, energy change 137 ± 3 kJ/mol

CCN(N)/[C:1](=N/[OH:2])[S:3]C → CCN(N)[C:1]#[N+][O-:2].C[SH:3] (loss of methanethiol): broken C1–S3, O2–H4; formed S3–H4; activation energy 202 ± 3 kJ/mol, energy change 181 ± 3 kJ/mol

CCN(N)/C(=N/[OH:1])[S:2][CH3:3] → CCN(N)C(N=[O:1])=[S:2].[CH4:3] (loss of methane): broken O1–H4, S2–C3; formed C3–H4; activation energy 279 ± 9 kJ/mol, energy change 90 ± 3 kJ/mol

C[CH:2](C#[CH:1])[S:3]C(CO)=[O:4] → C[CH:2]=C=[CH:1][O:4]C(CO)=[S:3] ([3,3] sigmatropic shift): broken C2–S3; formed C1–O4; activation energy 194 ± 3 kJ/mol, energy change 60 ± 3 kJ/mol

C#C[CH:1]([CH3:2])[S:3]C(CO)=[O:4] → C#C[CH:1]=[CH2:2].OCC(=[S:3])[OH:4] (fragmentation): broken C1–S3, C2–H5; formed O4–H5; activation energy 228 ± 3 kJ/mol, energy change 115 ± 3 kJ/mol

C#CC(C)S[C:1](C[OH:3])=[O:2] → C#C[C@@H](C)S[C@:1]1([OH:2])C[O:3]1 (rearrangement): broken O3–H4; formed C1–O3, O2–H4; activation energy 236 ± 3 kJ/mol, energy change 116 ± 3 kJ/mol

C#C[CH:1](C)[S:2]C(CO)=[O:3] → C#C[CH:1](C)[O:3]C(CO)=[S:2] ([1,3] shift of a group): broken C1–S2; formed C1–O3; activation energy 247 ± 3 kJ/mol, energy change 47 ± 3 kJ/mol

CC(SC(=O)C[OH:3])[C:2]#[CH:1] → CC1SC(=O)C[O:3][CH:1]=[CH:2]1 (rearrangement): broken O3–H4; formed C1–O3, C2–H4; activation energy 359 ± 3 kJ/mol, energy change -81 ± 3 kJ/mol

O=[C:2](/N=C(/OSS)[NH2:1])[O:3]Cl → Cl[OH:3].O=[C:2]=NC(OSS)=[NH:1] (fragmentation): broken N1–H4, C2–O3; formed O3–H4; activation energy 132 ± 3 kJ/mol, energy change 120 ± 3 kJ/mol